[R]C(=O)CCC=O (loss of formaldehyde): calculated barriers for 8 substituents R (electronic energies, gas phase; closed-shell steps only; lowest routes found)

R = methyl: CC(=O)CCC=O → C=CC(C)=O.C=O

barrier, kJ/mol
C[Si](C)(C)C(=O)CCC=O → C=CC(=O)[Si](C)(C)C.C=O: 331 ± 3
O=CCCC(=O)C1CC1 → C=CC(=O)C1CC1.C=O: 335 ± 2
CC(=O)CCC=O → C=CC(C)=O.C=O: 337 ± 1
CSC(=O)CCC=O → C=CC(=O)SC.C=O: 338 ± 2
O=CCCC(=O)c1ccc(Cl)cc1 → C=CC(=O)c1ccc(Cl)cc1.C=O: 338 ± 4
CN(C)C(=O)CCC=O → C=CC(=O)N(C)C.C=O: 340 ± 3
NCC(=O)CCC=O → C=CC(=O)CN.C=O: 342 ± 2
O=CCCC(=O)CCO → C=CC(=O)CCO.C=O: 357 ± 2